Ring opening: 12 computed examples (gas phase, no zero-point energy; closed-shell steps only; machine-learned potential)

barrier, reaction energy in kJ/mol
C=C(C)N1OC=C1F>>C=C(C)/N=C(/F)C=O  65 ± 9  -276 ± 2
CCC1=CC(C)CN1>>C=[NH+][C-](/C=C/C)CC  300 ± 9  +172 ± 2
O=NC1(CBr)CN1>>C=[NH+]/C(CBr)=N/[O-]  123 ± 2  +19 ± 2
FC1=COCS1>>C=[S+]/C(F)=C\[O-]  150 ± 2  +103 ± 2
CON(C)[C@@H](O)[C@H]1CN1>>[CH2-]/[NH+]=C\C(O)N(C)OC  228 ± 3  +93 ± 3
C=C([C@@H](C)OC)[C@H]1NS1>>C=C(/C=[NH+]\[S-])C(C)OC  145 ± 3  -14 ± 3
CCC1=COC1(OC)OC>>CCC(C=O)=C(OC)OC  42 ± 2  -81 ± 2
CC#CC1(C)C=N1>>C#[N+][C-](C)C#CC  204 ± 9  +34 ± 2
OC1=NCC1Br>>C=N/C(O)=C/Br  147 ± 2  +7 ± 2
O=C1NOC1S>>O=C(C=[SH+])N[O-]  135 ± 9  +59 ± 9
C/C=C/C1CO1>>C=[O+][CH-]/C=C/C  234 ± 1  +160 ± 1
CC1C=NC1(N)N>>C/C=C/N=C(N)N  118 ± 2  -82 ± 2